Isomers, calculated energies in kcal/mol (gas phase, no zero-point energy; best shapes found; ±0.6 kcal/mol)

| isomer | energy |
|---|---|
| N#CC1=COC(N)O1 | 0.0 |
| N#C/C(O)=C/OC=N | 2.3 |
| N#C[C@@H]1[C]O[C@@H](N)O1 | 39.7 |

| isomer | energy |
|---|---|
| NNCN1CNCC1N | 0.0 |
| C=NCC(N)NCNN | 7.5 |
| N=CCNCNCNN | 12.5 |